Loss of carbon dioxide: 8 computed examples (gas phase, no zero-point energy; products apart, ions in contact; closed-shell steps only; ±0.6 kcal/mol)

reaction energy, barrier in kcal/mol
CC1COC(=O)N1 | CC(C)=N.O=C=O | -0.3 | 81.6
C[C+](C)C(C)CC(=O)O | C[C+](C)C(C)C.O=C=O | -11.8 | 79.3
O=C(O)CC1CCN1 | CC1CCN1.O=C=O | -3.7 | 80.4
CONC(OC)SC(=O)O | CONC(S)OC.O=C=O | -5.8 | 44.5
O=C(O)CC1CCN1 | C=CNCC.O=C=O | -10.8 | 62.9
C=NC(Cl)(C#N)C(=O)OC | CC/N=C(\Cl)C#N.O=C=O | -29.1 | 88.8
CC(C)N(O)C(=O)O | CC(C)NO.O=C=O | -0.6 | 40.3
C=C=C1CCC(C(=O)O)C1 | C=C=C1CCCC1.O=C=O | -3.8 | 77.6